Computed activation energies (gas phase, no zero-point energy; relative to separate molecules; closed-shell steps only; ±0.7 kcal/mol)

Reactions of C#CC(=O)C(=O)/C(Cl)=C/C
  C#CC(=O)/C(Cl)=C/C.[C-]#[O+]   Ea = 60.1 kcal/mol  (loss of carbon monoxide)
  C#CC(=O)/C(O)=C(\Cl)C=C   Ea = 68.1 kcal/mol  ([1,5] hydrogen shift)
  C#C[C@@]1(O)C(=O)[C@]1(Cl)C=C   Ea = 69.9 kcal/mol

---

Reactions of CN[Si]1(C)CN1.NC1=C(F)CP1
  CN[Si@@]1(C)CN1[C@]1(N)PC[C@H]1F   Ea = 58.1 kcal/mol  (addition)

---

Reactions of C#CCCP(C)O
  C=C1CCP(C)O1   Ea = 56.5 kcal/mol
  C#CCCP=C.O   Ea = 66.0 kcal/mol  (loss of water)
  C#CCC.CP=O   Ea = 72.0 kcal/mol